Partners for FC(F)(F)c1ccccc1: lowest calculated barriers found (electronic energies, gas phase; relative to separate molecules; machine-learned potential, ±0.9 kcal/mol)

- formaldehyde oxide → FC(F)(F)C1=CC=C[C@H]2OOC[C@@H]12 (barrier 6.8 kcal/mol, reaction energy -32.7 kcal/mol)
- methylborane → CBC1C=C(C(F)(F)F)C=CC1 (barrier 16.3 kcal/mol, reaction energy 0.7 kcal/mol)
- phosphaethene → FC(F)(F)C1=C[C@H]2C=C[C@@H]1CP2 (barrier 18.1 kcal/mol, reaction energy -9.1 kcal/mol)
- N,N-dimethylvinylamine → CN(C)[C@H]1C[C@@]2(C(F)(F)F)C=C[C@@H]1C=C2 (barrier 38.6 kcal/mol, reaction energy 4.7 kcal/mol)
- hydrogen bromide → FC(F)(F)[C@@H]1C=C[C@@H](Br)C=C1 (barrier 40.8 kcal/mol, reaction energy 12.5 kcal/mol)
- hydrogen cyanide → FC(F)(F)C1=C[C@H]2C=C[C@@H]1C=N2 (barrier 44.7 kcal/mol, reaction energy 22.5 kcal/mol)
- hydroxyborane → OBC1C=CCC=C1C(F)(F)F (barrier 44.8 kcal/mol, reaction energy -0.2 kcal/mol)